Lowest calculated barriers found (gas phase, electronic energies; reactants and products apart; closed-shell steps only)

Reactions of CN(C)CC(=S)CN

| product | barrier (kJ/mol) | reaction energy (kJ/mol) |
|---|---|---|
| C=C(S)CN.C=NC | 214 ± 2 | 73 ± 2 |
| CN(C)/C=C(/S)CN | 241 ± 2 | 10 ± 2 |
| CN(C)C/C(S)=C\N | 242 ± 2 | -16 ± 2 |
| CN(C)/C=C(\S)CN | 275 ± 2 | 3 ± 2 |

Reactions of CNC(C)C([SiH3])=C=O

| product | barrier (kJ/mol) | reaction energy (kJ/mol) |
|---|---|---|
| C/C=C(/[SiH3])C=O.C=N | 220 ± 2 | 94 ± 2 |
| C[C@H]1[C@H]([SiH3])C(=O)N1C | 261 ± 2 | -60 ± 2 |
| C[C@H]1[C@@H]([SiH3])C(=O)N1C | 264 ± 2 | -57 ± 2 |
| C=CC([SiH3])=C=O.CN | 300 ± 2 | 78 ± 2 |
| CN[C@H]1CC(=O)[C@H]1[SiH3] | 369 ± 2 | 16 ± 2 |

Reactions of C=C(C=N)/N=C\O

| product | barrier (kJ/mol) | reaction energy (kJ/mol) |
|---|---|---|
| C/C(C=N)=N\C=O | 124 ± 2 | -13 ± 2 |
| C=C1N=COC1N | 196 ± 2 | -34 ± 2 |
| N=CC1=NC(O)C1 | 242 ± 2 | 68 ± 2 |
| C#N.C=C=NCO | 275 ± 2 | 140 ± 2 |
| C=C1C=NC(O)N1 | 291 ± 2 | -26 ± 2 |
| C=C=NC=O.C=N | 312 ± 2 | 160 ± 2 |

Reactions of COC1=CCNCC1=O

| product | barrier (kJ/mol) | reaction energy (kJ/mol) |
|---|---|---|
| COC1=CCN2CC12O | 288 ± 3 | 95 ± 3 |
| C=CC(=C=O)OC.C=N | 316 ± 3 | 219 ± 3 |
| C=NCC(=O)C(=C)OC | 403 ± 3 | 90 ± 3 |

Reactions of C=C(Cl)C(N)CCl

| product | barrier (kJ/mol) | reaction energy (kJ/mol) |
|---|---|---|
| C=C(Cl)CC=N.Cl | 252 ± 2 | 62 ± 2 |
| C=C(Cl)C1CN1.Cl | 267 ± 2 | 134 ± 2 |
| C=C=C(N)CCl.Cl | 313 ± 2 | 118 ± 2 |
| N[C@H]1C[C@@]1(Cl)CCl | 313 ± 2 | 33 ± 2 |
| C[C@]1(Cl)N[C@@H]1CCl | 332 ± 9 | 49 ± 2 |
| C[C@]1(Cl)N[C@H]1CCl | 346 ± 2 | 39 ± 2 |
| C#CC(N)CCl.Cl | 377 ± 2 | 139 ± 2 |
| C=C(Cl)C=N.CCl | 475 ± 2 | 81 ± 2 |

Reactions of O=C=C=CNO.S[C@]12C[C@H]1NS2

| product | barrier (kJ/mol) | reaction energy (kJ/mol) |
|---|---|---|
| O=C(/C=C\NO)N1S[C@@]2(S)C[C@@H]12 | 140 ± 4 | -197 ± 4 |

Reactions of CNCC1CC1=S

| product | barrier (kJ/mol) | reaction energy (kJ/mol) |
|---|---|---|
| C=C(C=S)CNC | 253 ± 2 | -81 ± 2 |
| CNC/C=C/C=S | 264 ± 2 | -80 ± 2 |
| CNC/C=C\C=S | 265 ± 2 | -72 ± 2 |

Reactions of CC1(C)SC1(N)O

| product | barrier (kJ/mol) | reaction energy (kJ/mol) |
|---|---|---|
| CC(C)(S)C(=N)O | 75 ± 2 | -29 ± 2 |
| CC(C)(S)C(N)=O | 163 ± 2 | -94 ± 2 |
| CC(=S)C(C)(N)O | 211 ± 2 | -8 ± 2 |
| C=C(C)C(N)(O)S | 226 ± 2 | 23 ± 2 |
| CC(C)(O)C(N)=S | 234 ± 2 | -61 ± 2 |